Reactions found by calculation (gas phase, no zero-point energy; products apart; from a machine-learned potential, ±0.6 kcal/mol)

reactant: C[C@@:1]1([OH:2])CC(=S)[C@H:3]([OH:4])[NH:5]1
product: C[C:1](CC(=S)[CH:3]=[NH:5])=[O:2].[OH2:4]
bonds: broken C1-N5, O2-H6, C3-O4; formed O4-H6
barrier: 36 kcal/mol
reaction energy: 17 kcal/mol

reactant: C[C@@:1]1([OH:2])CC(=S)[C@H](O)[NH:3]1
product: C[C:1](CC(=S)C(O)[NH2:3])=[O:2]
bonds: broken C1-N3, O2-H4; formed N3-H4
barrier: 43 kcal/mol
reaction energy: 4 kcal/mol

reactant: C[C@@:1]1([OH:2])CC(=S)[C@H](O)[NH:3]1
product: C[C:1]1=[N:3]C(O)C(=S)C1.[OH2:2]
bonds: broken C1-O2, N3-H4; formed O2-H4
barrier: 59 kcal/mol
reaction energy: 14 kcal/mol